Loss of bromomethane, calculated barrier (gas phase, no zero-point energy; closed-shell steps only; machine-learned potential, ±0.7 kcal/mol)

barrier in kcal/mol
COC(O)(CBr)c1ccccc1 → CBr.COC(=O)c1ccccc1: 83
COC(O)CBr → CBr.COC=O: 79
COC(O)(CBr)C1CC1 → CBr.COC(=O)C1CC1: 73
COC(O)(CBr)C1CCC1 → CBr.COC(=O)C1CCC1: 74
COC(O)(CBr)C(F)(F)F → CBr.COC(=O)C(F)(F)F: 82
COC(C)(O)Br → CBr.CC(=O)O: 54